Computed reactions, easiest found (gas phase, no zero-point energy; relative to separate molecules; products apart, ions in contact)

reaction, barrier, reaction energy (kJ/mol)
C1=NC2CCC(=N2)C1 -> C#N.C=C1CCC=N1 | 62 ± 2 | -96 ± 2
C1=NC2CCC(=N2)C1 -> C1=NC2CCC(=C1)N2 | 172 ± 3 | -19 ± 2
C1=NC2CCC(=N2)C1 -> C1=C2CCN3C(C1)N23 | 306 ± 9 | +108 ± 3
BrC1CN=N1 -> C=CBr.N#N | 131 ± 9 | -243 ± 1
BrC1CN=N1 -> C=N/N=C/Br | 134 ± 1 | -42 ± 1
BrC1CN=N1 -> C1=[N+]=NC1.[Br-] | 248 ± 9 | +244 ± 9
BrC1CN=N1 -> Br.C1=CN=N1 | 279 ± 9 | +230 ± 2
BrC1CN=N1 -> BrC1C=[NH+][N-]1 | 310 ± 2 | +117 ± 2
C=CC1=P(C)=C1.O=C1N=CC1=S -> CP1C2=CC[C@@]3(C=NC3=O)S[C@H]21 | 29 ± 4 | -184 ± 4
C=CC1=P(C)=C1.O=C1N=CC1=S -> CP1C2=CCO[C@@]3(N=CC3=S)[C@H]21 | 96 ± 4 | -80 ± 4